Loss of acetic acid: 6 computed examples (gas phase, electronic energies; closed-shell steps only; from a machine-learned potential)

barrier in kcal/mol
CO[C@@H](O)[C@](C)(N)OC(C)=O>>CC(=O)O.COC(O)C(C)=N  16.6 ± 0.8
CC(S)COC(C)(O)O>>CC(=O)O.CC(S)CO  38.9 ± 0.7
C=C(C)COC(C)O>>C=C(C)C.CC(=O)O  46.5 ± 0.3
CC(=O)CC1(O)CCOC1>>C=C1CCOC1.CC(=O)O  68.3 ± 0.5
C/C(=C/C(C)(O)O)N=O>>C=C(C)N=O.CC(=O)O  74.4 ± 0.7
CO[C@@H](O)[C@](C)(N)OC(C)=O>>CC(=O)O.CO/C(O)=C(/C)N  78.8 ± 0.8